Easiest reactions found, calculated (electronic energies, gas phase; products apart; from a machine-learned potential)

**C/C(=N/CN)C(=S)S**
1. C=N/C(C)=C(/S)SN; activation energy 38.5 ± 0.6 kcal/mol, ΔE = 12.6 ± 0.6 kcal/mol
2. CC1=NCNSC1S; activation energy 53.7 ± 0.6 kcal/mol, ΔE = -2.3 ± 0.6 kcal/mol

**C=CC(Cl)C(=C)O**
1. Cl.O=C1C=CCC1; activation energy 39.4 ± 0.5 kcal/mol, ΔE = -16.2 ± 0.5 kcal/mol
2. C/C=C\Cl.C=C=O; activation energy 47.2 ± 0.5 kcal/mol, ΔE = 14.1 ± 0.5 kcal/mol
3. C[C@@H]1CC(=O)[C@H]1Cl; activation energy 47.3 ± 0.5 kcal/mol, ΔE = -9.3 ± 0.5 kcal/mol
4. C=CC(Cl)C(C)=O; activation energy 61.4 ± 0.5 kcal/mol, ΔE = -9.9 ± 0.5 kcal/mol
5. C=C=CC(=C)O.Cl; activation energy 62.0 ± 0.5 kcal/mol, ΔE = 24.5 ± 0.5 kcal/mol
6. O=C1CCCC1Cl; activation energy 64.2 ± 2.1 kcal/mol, ΔE = -27.5 ± 0.5 kcal/mol
7. C=C1O[C@@H](C)[C@H]1Cl; activation energy 68.3 ± 0.5 kcal/mol, ΔE = 5.9 ± 0.5 kcal/mol
8. C=C(O)C1(Cl)CC1; activation energy 71.5 ± 0.5 kcal/mol, ΔE = 6.0 ± 0.5 kcal/mol

**C/C(N)=C/C1CC1**
1. CC/C=C/C(C)=N; activation energy 49.1 ± 0.5 kcal/mol, ΔE = -11.5 ± 0.5 kcal/mol
2. C=CC/C=C(/C)N; activation energy 61.4 ± 2.1 kcal/mol, ΔE = -5.2 ± 0.5 kcal/mol
3. C=C([NH3+])[CH-]C1CC1; activation energy 78.0 ± 0.5 kcal/mol, ΔE = 64.3 ± 0.5 kcal/mol

**C[C@@H](N)C[C@@]1(F)CN1**
1. CC(N)CC1=NC1.F; activation energy 52.1 ± 0.6 kcal/mol, ΔE = 20.8 ± 0.6 kcal/mol
2. C/N=C(\F)CC(C)N; activation energy 60.2 ± 0.6 kcal/mol, ΔE = -16.6 ± 0.6 kcal/mol
3. C[C@@H]1C[C@@](N)(F)CN1; activation energy 63.7 ± 0.6 kcal/mol, ΔE = -27.6 ± 0.6 kcal/mol
4. C/C=C/C1(F)CN1.N; activation energy 70.0 ± 0.6 kcal/mol, ΔE = 17.6 ± 0.6 kcal/mol
5. CC(N)CC(=N)CF; activation energy 72.8 ± 0.6 kcal/mol, ΔE = -12.4 ± 0.6 kcal/mol
6. C=CCC1(F)CN1.N; activation energy 76.8 ± 0.6 kcal/mol, ΔE = 19.0 ± 0.6 kcal/mol